Isomers by computed energy, kcal/mol (electronic energies, gas phase; best shapes found)

CCC1C(=O)N=C(Br)P1C < C/C=C/P(C)C(Br)N=C=O < C/P=C/C(C)C(=O)/N=C\Br
0.0, 9.0 ± 0.7, 24.5 ± 0.7

C[C@@H](O)[C@@H](C)C1=NC1 < C[C@@H]1[C@@](C)(O)[C@@]12CN2 < CCC(C)(O)C1=CN1
0.0, 12.2 ± 0.6, 32.7 ± 0.6

BN(C)CC(C)C < CC(C)C[NH+]1[BH2-]C1 < [BH3-][N+](=C)CC(C)C
0.0, 23.7 ± 0.5, 28.5 ± 0.5

C[C@@H]1OC[C@H](C=N)C1(C)C < CC1OC/C(=C/N)C1(C)C < CCC(C)(C)C(C=N)C=O < C[C@@H]1OC[C@@H]2[C@@H](N)C[C@]12C < C=CC(C)(C)C(C=N)CO
0.0, 1.9 ± 0.7, 4.0 ± 0.7, 5.4 ± 0.7, 12.6 ± 0.7

C/C=C(/C=O)C(C)O < C[C@@H](O)C1=CO[C@@H]1C < C[C-]1[O+]=C[C@H]1[C@@H](C)O
0.0, 27.0 ± 0.3, 71.4 ± 0.3

NC1=C(C=S)N[SiH2]C(CBr)=N1 < N=C1N=C(CBr)[SiH2]N=C1CS < N=C1N=C(CBr)[SiH2]N/C1=C/S < N#C/C(=C\S)N[SiH2]C(=N)CBr < NC1=NC(CBr)=[SiH]N/C1=C/S
0.0, 9.6 ± 0.8, 10.6 ± 0.8, 15.0 ± 0.8, 27.2 ± 0.8

CS(=O)CC(=N)N < C[S+](O)/C=C(\[NH-])N < [CH2-][S+](O)CC(=N)N
0.0, 25.5 ± 0.5, 30.4 ± 0.5

C/C=N/C1=C(O)OCC1C < CC/N=C1\C(=O)CC1CO < C/C=N/C(=C=O)C(C)CO < C=CNC(=C=O)C(C)CO < CCN1C(=O)/C1=C(\C)CO
0.0, 11.6 ± 0.7, 16.4 ± 0.7, 23.7 ± 0.7, 34.3 ± 0.7

OC(=C=CCN=C=S)C[SiH3] < C=C1[SiH2]CC1(O)N1CC1=S < OC(=C=CSC1=NC1)C[SiH3] < C#CC(O)(C[SiH3])N1CC1=S
0.0, 17.7 ± 0.7, 34.6 ± 0.7, 38.7 ± 0.7

C=C1OC=CC(=[NH2+])O1 < C#CC(=[NH2+])OC(C)=O < C#CC(=O)[NH2+]C(C)=O < C#CC(=[NH2+])OC(=C)O
0.0, 12.6 ± 0.6, 36.1 ± 0.6, 36.3 ± 0.6